Isomers by computed energy, kJ/mol (gas phase, electronic energies; best shapes found; ±3 kJ/mol)

| isomer | energy |
|---|---|
| CC1(F)C(=O)CN1C=N | 0 |
| C=C1ONC=NC1(C)F | 130 |
| C[C@]1(F)N2C=NO[C@@]21C | 144 |
| C#CC(C)(F)/N=C\NO | 265 |